Computed reactions and their energies (gas phase, electronic energies; reactants and products apart; closed-shell steps only; ±0.7 kcal/mol)

CCC1(O)CO1.CPC(C)N

| product | reaction energy (kcal/mol) | kind |
|---|---|---|
| CCC(=O)C=[PH](C)C(C)N.O | -22.4 |  |


C/N=N/C(C=S)C(C)C

| product | reaction energy (kcal/mol) | kind |
|---|---|---|
| CC(C)[C@@H]1N=[N+](C)[C@H]1[S-] | 23.3 | ring closure (ring of 4) |
| CN/N=C(\C=S)C(C)C | -9.0 | [1,3] hydrogen shift |
| C/N=N/C(=C/S)C(C)C | -2.4 | [1,3] hydrogen shift |


C/C=C\ON=C=C(F)CC

| product | reaction energy (kcal/mol) | kind |
|---|---|---|
| C/C=C\OC(F)(C#N)CC | -66.0 | [1,3] shift of a group |
| CCC(F)=C=NC(C)C=O | -42.0 | [1,3] shift of a group |